Calculated relative energies of isomers, eV (gas phase, no zero-point energy; best shapes found; from a machine-learned potential, ±0.04 eV)

| isomer | energy |
|---|---|
| CC(=O)CC(=O)c1ccc(N)cc1 | 0.00 |
| CC(=O)C(=O)Cc1ccc(N)cc1 | 0.29 |
| CC(=O)[C@H]1O[C@@H]1c1ccc(N)cc1 | 1.22 |
| CC(=O)[C@H]1O[C@@H]1C1=CCC(=N)C=C1 | 2.41 |